Easiest reactions found, calculated (gas phase, no zero-point energy; relative to separate molecules; products apart, ions in contact; closed-shell steps only; from a machine-learned potential)

Start: COc1ccc(CN[O-])cc1

| product | barrier (kcal/mol) | reaction energy (kcal/mol) |
|---|---|---|
| COc1c[c-]c(CNO)cc1 | 10.4 ± 0.8 | 8.6 ± 0.8 |
| COc1ccc(C=N)cc1.[OH-] | 27.0 ± 0.8 | -40.0 ± 0.8 |
| COc1ccc(C[N-]O)cc1 | 32.9 ± 0.8 | 10.6 ± 0.8 |
| C=N.COc1ccc([O-])cc1 | 45.5 ± 0.8 | -47.1 ± 0.8 |
| COc1ccc(CO[NH-])cc1 | 74.7 ± 0.9 | 16.6 ± 0.8 |

* * *

Start: CN1NC1P.[SiH3][C@@H]1C[C@H]1S

| product | barrier (kcal/mol) | reaction energy (kcal/mol) |
|---|---|---|
| C/N=C/P.N[SiH2][C@@H]1C[C@H]1S | 40.2 ± 0.7 | -57.7 ± 0.7 |

* * *

Start: N[C@@H](O)[C@]1(C[SiH3])NO1

| product | barrier (kcal/mol) | reaction energy (kcal/mol) |
|---|---|---|
| C=C(NO[SiH3])C(N)O | 35.5 ± 0.6 | -22.0 ± 0.6 |
| NC(O)NC(=O)C[SiH3] | 41.5 ± 2.1 | -66.9 ± 0.6 |
| N.O=CC1(C[SiH3])NO1 | 41.5 ± 0.6 | 14.8 ± 0.6 |
| N=CC1(C[SiH3])NO1.O | 59.6 ± 0.6 | 16.0 ± 0.6 |
| NC=O.ON[C]C[SiH3] | 62.6 ± 0.6 | 26.6 ± 0.6 |
| NC(O)/C(=C/[SiH3])NO | 63.1 ± 0.6 | -2.8 ± 0.6 |

* * *

Start: FC1(F)NCC2N=C21

| product | barrier (kcal/mol) | reaction energy (kcal/mol) |
|---|---|---|
| FC1(F)[C]N=CCN1 | 32.4 ± 0.6 | 5.0 ± 0.6 |
| [C-]#[N+]C1CNC1(F)F | 45.0 ± 0.6 | -24.8 ± 0.6 |
| F.FC1=NCC2N=C12 | 56.4 ± 0.6 | 18.4 ± 0.6 |
| C=N.FC(F)=C1C=N1 | 64.9 ± 0.6 | 41.7 ± 0.6 |

* * *

Start: C=C[C@@](C)(O)P(C)[C@H](O)Cl

| product | barrier (kcal/mol) | reaction energy (kcal/mol) |
|---|---|---|
| C=CC(C)(O)P(C)C=O.Cl | 40.1 ± 0.7 | 12.1 ± 0.7 |
| C=C[C@@](C)(O)[C@H](O)P(C)Cl | 40.5 ± 0.7 | -17.5 ± 0.7 |
| C/C=C(/C)O.C/P=C(\O)Cl | 50.6 ± 0.7 | 19.2 ± 0.7 |
| C/C=C(/C)O.C=PC(O)Cl | 50.8 ± 0.7 | 25.8 ± 0.7 |
| CP1[C@@H](Cl)OCC[C@@]1(C)O | 72.3 ± 0.7 | -10.8 ± 0.7 |

* * *

Start: OC[C@@H](NO)[C@@H](O)P

| product | barrier (kcal/mol) | reaction energy (kcal/mol) |
|---|---|---|
| O.OCC(C=P)NO | 48.7 ± 0.6 | 13.6 ± 0.6 |
| N=C(CO)C(O)P.O | 61.9 ± 0.6 | -27.9 ± 0.6 |
| N[C@]1([C@@H](O)P)CO1.O | 67.6 ± 0.6 | -15.0 ± 0.6 |
| OCC(C=[PH2]O)NO | 67.9 ± 0.6 | 4.3 ± 0.6 |
| O=CP.OCCNO | 95.9 ± 0.6 | 18.1 ± 0.6 |